Isomers, calculated energies in kcal/mol (electronic energies, gas phase; best shapes found; machine-learned potential)

isomer,energy
CC(C)(O)C/C=C\C#N,0.0
CC(C)=CC(O)CC#N,2.6 ± 0.6
CC1(C)CC(CC#N)O1,6.4 ± 0.6
CC1(C)CC(C=C=N)O1,33.7 ± 0.6
CC1(C)[CH-]C(CC#N)[OH+]1,93.5 ± 0.7

---

isomer,energy
CC(=O)[C@@H](C)BN(C)[C@H](F)CO,0.0
CC(=O)C(C)[BH2-]/[N+](C)=C(\F)CO,26.1 ± 0.8
C/C(O)=C(\C)[BH2-]/[N+](C)=C(\F)CO,41.5 ± 0.8

---

isomer,energy
OC1C=NNC1,0.0
N=N/C=C\CO,19.9 ± 0.4
N=N/C=C/CO,20.3 ± 0.4
CO/C=C\N=N,26.4 ± 0.4
N/N=C\C1CO1,27.8 ± 0.4
NN=C=CCO,28.0 ± 0.4
NN[C]C1CO1,60.0 ± 0.4

---

isomer,energy
CC1NCC(=O)O1,0.0
C=COC(=O)CN,17.2 ± 0.5
C=CO/C(O)=C\N,43.0 ± 0.5

---

isomer,energy
C/C(OC1=C[SiH2]1)=C(\O)C(=O)[SiH3],0.0
C[C@@]1(OC2=C[SiH2]2)C(=O)[C@]1(O)[SiH3],32.3 ± 0.8
C[C-](/[O+]=C1C=[SiH]/1)C(O)C(=O)[SiH3],59.0 ± 2.1

---

isomer,energy
C=CC(C)=S,0.0
CC(C)=C=S,4.8 ± 0.4
C=C=C(C)S,17.9 ± 0.4
CC1=C(C)S1,26.0 ± 0.4